[R]CCl with acetaldehyde enolate (substitution at carbon): calculated barriers for 11 substituents R (gas phase, no zero-point energy; relative to the pair in contact; lowest routes found; ±0.6 kcal/mol)

R = fluoro: C=C[O-].FCCl → C=COCF.[Cl-]

barrier, kcal/mol
C=C[O-].N#CCCl → C=COCC#N.[Cl-]: 11
C=C[O-].CCl → C=COC.[Cl-]: 8
C=C[O-].ClCCCl → C=COCCCl.[Cl-]: 14
C=C[O-].CCCl → C=COCC.[Cl-]: 12
C=C[O-].COC(=O)CCl → C=COCC(=O)OC.[Cl-]: 11
C=C(C)CCl.C=C[O-] → C=COCC(=C)C.[Cl-]: 9
C=C[O-].CC(=O)CCCl → C=COCCC(C)=O.[Cl-]: 16
C=C[O-].COc1ccc(CCl)cc1 → C=COCc1ccc(OC)cc1.[Cl-]: 13
C=C[O-].FCCl → C=COCF.[Cl-]: 12
C=C[O-].Cc1ccc(CCl)cc1 → C=COCc1ccc(C)cc1.[Cl-]: 12
C=C[O-].N#Cc1ccc(CCl)cc1 → C=COCc1ccc(C#N)cc1.[Cl-]: 11